Loss of hydrogen bromide, calculated barrier (gas phase, electronic energies; relative to the pair in contact; ±0.02 eV)

(barrier; eV)
C[Si](C)(C)CCBr.[OH3+] → Br.O.[CH2+]C[Si](C)(C)C: 0.20
COC(C)Br.C[C+](C)C → Br.C/C=[O+]/C.C=C(C)C: 0.38
CC(=O)CC(C)Br.[Br-] → Br.C/C=C/C(C)=O.[Br-]: 1.18
CC(Br)c1ccco1.[Br-] → Br.C=Cc1ccco1.[Br-]: 1.23
C=C(C)CCBr.[Br-] → Br.C=CC(=C)C.[Br-]: 1.24
BrCCBr.[BH4-] → Br.C=C.[BH3-]Br: 1.28
CC(Br)B(O)O.[Br-] → Br.C=CB(O)O.[Br-]: 1.33
CC(=O)C(C)Br.[Br-] → Br.C=CC(C)=O.[Br-]: 1.34
ClCCCBr.[Br-] → Br.C=CCCl.[Br-]: 1.41
CC(=O)CC(C)Br.[Br-] → Br.C=CCC(C)=O.[Br-]: 1.48